[1,2] hydrogen shift, calculated (gas phase, no zero-point energy; closed-shell steps only)

reaction energy in kJ/mol
C1#[PH]CC=C1 → C1=CCP=C1: -259 ± 2
CC1=N[C]CC1 → CC1=NC=CC1: -269 ± 9
NSC[CH-]C(F)F → NS[CH-]CC(F)F: -31 ± 2
COC1=CN(C)/C(=C/F)C1 → COC1[C]N(C)/C(=C/F)C1: +118 ± 3
FC1=CC(Br)S1 → FC1=[S+][C-](Br)C1: +159 ± 2
CC[C@@]1(C)C[C@@]1(C)NCBr → CC[C@@]1(C)C[C@@]1(C)[NH2+][CH-]Br: +240 ± 3